Loss of propene, calculated (gas phase, no zero-point energy; products apart; closed-shell steps only; from a machine-learned potential)

(barrier, reaction energy; kJ/mol)
CCC#CN(CN)CCC | C=CC.CCC#CNCN | 329 ± 3 | 85 ± 3
C=C=C(C)OC(C)C | C=C=C(C)O.C=CC | 283 ± 1 | 81 ± 1
C=C(C)[C@](N)(O)[C@H](C)O | C=CC.CC(O)C(N)=O | 316 ± 3 | -5 ± 3
C=CCSC1CO1 | C=CC.S=C1CO1 | 199 ± 2 | 71 ± 2
CC(C)N1CC(=S)SC1Br | C=CC.S=C1CNC(Br)S1 | 317 ± 3 | 117 ± 3
C=C=C(C)OC(C)C | C=CC.C=CC(C)=O | 197 ± 1 | -26 ± 1
CC(CO)[SiH2]N | C=CC.N[SiH2]O | 153 ± 2 | -63 ± 2
C=C[C@H](C(C)C)[C@@H](C)N | C/C=C/C(C)N.C=CC | 260 ± 3 | 92 ± 3
CCCN1CC(S)=N1 | C=CC.SC1CN=N1 | 250 ± 2 | 102 ± 2
CCCSC(=N)S | C=CC.NC(=S)S | 216 ± 2 | 60 ± 2
C=C(C)C(N)(F)CC | C=CC.CCC(=N)F | 432 ± 2 | 82 ± 2